Calculated reaction path (electronic energies, gas phase; ±3 kJ/mol)

N#CCC1=CCC[C@@H]1[C@@H]1CO1 → N#CCC1=CCCC1CC=O

Start (Å)
C 0.57 -1.29 1.27
C 0.56 -0.13 0.61
C -0.73 0.07 -0.15
C -1.39 -1.32 -0.09
C -0.70 -2.06 1.08
C 1.61 0.94 0.62
C 2.76 0.60 1.44
N 3.67 0.31 2.10
C -0.53 0.55 -1.56
C -0.62 1.97 -1.92
O -1.69 1.06 -2.22
H 1.38 -1.62 1.91
H -1.35 0.82 0.36
H -1.17 -1.85 -1.02
H -2.47 -1.27 0.01
H -0.53 -3.11 0.86
H -1.30 -2.02 1.99
H 1.95 1.16 -0.39
H 1.18 1.88 1.00
H 0.09 -0.09 -2.18
H -0.08 2.34 -2.78
H -0.86 2.69 -1.15

Saddle point (Å), 252 kJ/mol above the start
C 0.66 -1.37 1.21
C 0.70 -0.14 0.68
C -0.55 0.16 -0.12
C -1.16 -1.25 -0.32
C -0.60 -2.10 0.84
C 1.74 0.91 0.90
C 2.84 0.46 1.76
N 3.69 0.08 2.44
C -0.27 0.87 -1.39
C -1.30 1.77 -1.98
O -2.52 1.39 -1.57
H 1.41 -1.77 1.88
H -1.25 0.78 0.46
H -0.80 -1.66 -1.26
H -2.24 -1.20 -0.36
H -0.42 -3.13 0.55
H -1.28 -2.12 1.69
H 2.17 1.24 -0.05
H 1.29 1.80 1.35
H 0.52 0.48 -2.02
H -1.24 1.59 -3.07
H -1.04 2.84 -1.83

Product (Å), -91 kJ/mol from the start
C 0.66 -1.24 1.23
C 0.66 -0.02 0.69
C -0.58 0.24 -0.12
C -1.18 -1.17 -0.27
C -0.59 -2.00 0.88
C 1.70 1.05 0.89
C 2.79 0.63 1.76
N 3.65 0.28 2.45
C -0.33 0.93 -1.45
C -1.58 1.24 -2.23
O -2.70 1.07 -1.81
H 1.43 -1.62 1.90
H -1.26 0.88 0.46
H -0.85 -1.59 -1.22
H -2.27 -1.16 -0.28
H -0.39 -3.03 0.59
H -1.26 -2.04 1.74
H 2.13 1.36 -0.07
H 1.23 1.95 1.32
H 0.32 0.32 -2.09
H -1.42 1.65 -3.24
H 0.19 1.88 -1.33

Changing bonds at start, saddle and product (Å; atoms numbered as listed): C9–O11 1.43, 2.31, 2.40; C10–H22 1.08, 1.11, 2.09; C9–H22 2.20, 2.16, 1.10


C/C=C1/NCNC1=O → C/C=C1/NCN=C1O ([1,3] hydrogen shift)

Start (Å)
C -2.53 -0.34 0.02
C -1.37 0.58 0.26
C -0.08 0.30 0.00
N 1.00 1.17 0.19
C 2.26 0.44 0.09
N 1.83 -0.80 -0.50
C 0.48 -0.97 -0.56
O -0.09 -1.95 -0.99
H -3.23 0.13 -0.68
H -2.20 -1.29 -0.40
H -3.07 -0.52 0.94
H -1.58 1.56 0.67
H 0.93 1.76 1.00
H 2.73 0.29 1.06
H 2.96 0.96 -0.57
H 2.46 -1.52 -0.83

Saddle point (Å), 211 kJ/mol above the start
C -2.45 -0.37 -0.03
C -1.37 0.61 0.26
C -0.07 0.38 0.04
N 1.03 1.25 0.25
C 2.30 0.51 0.11
N 1.86 -0.75 -0.46
C 0.56 -0.83 -0.49
O 0.20 -1.97 -0.97
H -3.17 0.04 -0.74
H -2.05 -1.30 -0.44
H -3.01 -0.61 0.88
H -1.65 1.58 0.67
H 0.96 1.84 1.06
H 2.79 0.35 1.07
H 2.98 1.03 -0.56
H 1.58 -1.94 -0.96

Product (Å), 35 kJ/mol from the start
C -2.39 -0.44 -0.04
C -1.30 0.55 0.24
C 0.01 0.38 0.04
N 1.02 1.33 0.28
C 2.32 0.65 0.17
N 2.04 -0.65 -0.41
C 0.77 -0.77 -0.47
O 0.16 -1.86 -0.94
H -3.11 -0.03 -0.75
H -2.01 -1.37 -0.45
H -2.94 -0.67 0.87
H -1.62 1.51 0.63
H 0.89 1.91 1.09
H 2.80 0.52 1.14
H 3.00 1.20 -0.48
H 0.87 -2.47 -1.20

Changing bonds at start, saddle and product (Å; atoms numbered as listed): N6–H16 1.00, 1.31, 2.31; O8–H16 2.59, 1.38, 0.96